Computed reactions, easiest found (gas phase, no zero-point energy; products apart; ±3 kJ/mol)

Reactant: C[C@@H](CCN)[C@@]1(Cl)OC1=O
Product: CC(CCN)C(=O)Cl.[C-]#[O+]
Reaction energy: -100 kJ/mol
Barrier: 84 kJ/mol

Reactant: C[C@@H](CCN)[C@@]1(Cl)OC1=O
Product: C/C(CCN)=C(\Cl)C(=O)O
Reaction energy: -110 kJ/mol
Barrier: 166 kJ/mol